Easiest reactions found, calculated (gas phase, electronic energies; reactants and products apart; ±0.03 eV)

From CC(=O)O.N#C/C=C/C=O
→ CC(=O)OC(=N)/C=C/C=O: ΔE -0.19 eV, barrier 0.93 eV
→ CC(O)(O)N=C=C=CC=O: ΔE 1.75 eV, barrier 2.46 eV

---

From CC(=O)O.O=C/C=C/C1CC1
→ CC(=O)OC(CC=O)C1CC1: ΔE -0.53 eV, barrier 1.42 eV
→ CC(=O)OC(C=O)CC1CC1: ΔE -0.43 eV, barrier 1.84 eV
→ CC(O)(O)C(C=C=O)C1CC1: ΔE 0.09 eV, barrier 2.63 eV

---

From CC(=O)O.O=C/C=C\F
→ CC(=O)OC(F)CC=O: ΔE -0.83 eV, barrier 1.27 eV
→ CC(=O)OC(C=O)CF: ΔE -0.48 eV, barrier 2.03 eV
→ C=C(O)OC(F)CC=O: ΔE 0.38 eV, barrier 2.08 eV
→ CC(O)(O)C(F)C=C=O: ΔE -0.07 eV, barrier 2.53 eV

---

From CC#C/C=C/C=O.CC(=O)O
→ CC#CC(CC=O)OC(C)=O: ΔE -0.32 eV, barrier 1.55 eV
→ CC#CCC(C=O)OC(C)=O: ΔE -0.36 eV, barrier 1.83 eV
→ CC1=C=C[C@H](C=O)[C@@](C)(O)O1: ΔE 0.91 eV, barrier 2.09 eV

---

From N.O=C/C=C/F
→ NC(F)/C=C\O: ΔE -0.79 eV, barrier 0.68 eV
→ NC(F)/C=C/O: ΔE -0.59 eV, barrier 2.17 eV
→ NC(C=O)CF: ΔE -0.57 eV, barrier 2.71 eV
→ NC(=O)/C=C/F.[H][H]: ΔE -0.05 eV, barrier 3.12 eV

---

From N.O=C/C=C/CC(=O)O
→ NC(/C=C\O)CC(=O)O: ΔE -0.39 eV, barrier 0.88 eV
→ NC(O)/C=C/CC(=O)O: ΔE -0.28 eV, barrier 1.52 eV
→ NC(O)(O)C/C=C/C=O: ΔE 0.10 eV, barrier 1.74 eV
→ NC(=O)C/C=C/C=O.O: ΔE -0.03 eV, barrier 1.95 eV
→ NC(C=O)CCC(=O)O: ΔE -0.59 eV, barrier 2.13 eV